Computed activation energies (gas phase, no zero-point energy; closed-shell steps only)

product, barrier (kJ/mol)

CC(=O)C(=S)N(C)C(C)=O
C=C1OC(C)(O)C(=S)N1C	207 ± 3
C=C1OC(C)(O)N(C)C1=S	230 ± 3
CN1[C][C@@]2(C)O[C@]1(C)OS2	294 ± 3
C=C(O)C(=S)N(C)C(C)=O	296 ± 3
C=NC(C)=O.CC([O-])=C=[SH+]	369 ± 3
C=C1C=NC1(C)F
C=C=C/N=C(\C)F	156 ± 2
C=C1C=NC1=C.F	276 ± 2
[C-]#[N+]C(C)(F)C=C	327 ± 2
CC1=NC=C1CF	343 ± 2
C[C@@H](F)C[C@@H](Cl)CCCl
CC(F)C/C=C/CCl.Cl	237 ± 3
CC(F)/C=C/CCCl.Cl	243 ± 3
C=CCC(Cl)CCCl.F	248 ± 3
C/C=C/C(Cl)CCCl.F	254 ± 3
C=C[C@H](Cl)C[C@@H](C)F.Cl	263 ± 3
C/C=C\C(Cl)CCCl.F	269 ± 3
C[C@@H](F)CC[C@@H](Cl)CCl	311 ± 3
C[C@@H](F)[C@@H](CCl)CCCl	342 ± 3
SCC1=CCCN=C1
SCC1=CN=CCC1	190 ± 2
C=C/C(=C\N=C)CS	192 ± 2
SCC1=CNCC=C1	208 ± 2
C1=NCCCC12CS2	225 ± 9
SCC1=CN2CC2C1	266 ± 2
SCC1=CCC=[NH+][CH-]1	275 ± 2